Computed reactions and their energies (gas phase, no zero-point energy; products apart; machine-learned potential)

CC(C)/C(O)=C/C(C)(C)Br

| product | reaction energy (kJ/mol) |
|---|---|
| CC(C)=CC(O)(Br)C(C)C | 18 ± 3 |
| CC(C)C(=O)CC(C)(C)Br | -38 ± 3 |
| C.C/C(Br)=C/C(=O)C(C)C | 64 ± 3 |
| CC(C)=C=CC(C)(C)Br.O | 114 ± 3 |

CSC1=NC[C@](C)(O)[C@@H](O)C1

| product | reaction energy (kJ/mol) |
|---|---|
| CS[C@]12C[C@H](O)[C@](C)(CN1)O2 | 34 ± 3 |
| CSC1=NCC(C)(O)C=C1.O | 55 ± 3 |
| C=C1CN=C(SC)CC1O.O | 76 ± 3 |
| C/N=C(\CC(O)C(C)=O)SC | 45 ± 3 |
| CS/C(C)=N/CC(C)(O)C=O | 46 ± 3 |

C=CSC(Cl)(CC)OC

| product | reaction energy (kJ/mol) |
|---|---|
| C/C=C(\Cl)OC.CC=S | 93 ± 3 |
| C/C=C(/Cl)OC.CC=S | 94 ± 3 |
| C=CCl.CCC(=S)OC | 38 ± 3 |
| CCC(Cl)(CC=S)OC | -13 ± 3 |
| C=CSC(=O)CC.CCl | -19 ± 3 |
| C=CSC(C)(CCl)OC | 6 ± 3 |
| CCC(=O)Cl.CCC=S | -35 ± 3 |
| C=CS/C(Cl)=C\C.CO | 90 ± 3 |
| C=C[SH+][C-](Cl)CC.C=O | 322 ± 3 |

O=C(O)[C@H]1[C@H]2CCC[C@H]21

| product | reaction energy (kJ/mol) |
|---|---|
| OC(O)=CC1C=CCC1 | 75 ± 2 |
| O.O=C=C1[C@@H]2CCC[C@H]12 | 198 ± 2 |